Calculated reaction path (gas phase, no zero-point energy; from a machine-learned potential, ±0.6 kcal/mol)

C=NC(OC)C(C)C → C/N=C/C(C)C.C=O (loss of formaldehyde)

Reactant (Å):
C 2.143 -0.815 0.133
N 0.897 -1.004 0.000
C 0.030 0.067 0.472
O -0.940 -0.447 1.342
C -0.392 -0.920 2.555
C -0.694 0.727 -0.697
C 0.297 1.419 -1.623
C -1.566 -0.262 -1.458
H 2.560 0.085 0.597
H 2.837 -1.567 -0.227
H 0.627 0.828 1.006
H 0.184 -0.134 3.053
H 0.252 -1.786 2.396
H -1.229 -1.206 3.186
H -1.335 1.485 -0.239
H -0.234 2.015 -2.366
H 0.904 0.686 -2.156
H 0.968 2.083 -1.076
H -0.952 -1.045 -1.901
H -2.291 -0.731 -0.798
H -2.102 0.249 -2.258

Transition state (Å), 44.4 kcal/mol above it:
C 1.715 -1.247 0.923
N 0.882 -0.895 -0.076
C 0.295 0.273 0.154
O -0.848 -0.223 1.504
C -0.258 -0.842 2.468
C -0.661 0.845 -0.850
C 0.140 1.626 -1.893
C -1.526 -0.223 -1.499
H 2.328 -0.480 1.409
H 2.189 -2.219 0.843
H 0.824 1.018 0.759
H 0.231 -0.251 3.248
H 0.860 -1.406 1.927
H -0.707 -1.784 2.793
H -1.297 1.544 -0.303
H -0.533 2.112 -2.598
H 0.790 0.952 -2.451
H 0.761 2.395 -1.432
H -0.908 -0.928 -2.051
H -2.082 -0.777 -0.746
H -2.231 0.239 -2.190

Product (Å), at 6.5 kcal/mol:
C 1.937 -1.259 1.298
N 0.818 -0.921 0.438
C 0.718 0.291 0.074
O -2.269 0.240 1.914
C -1.560 -0.690 2.212
C -0.364 0.800 -0.830
C 0.270 1.646 -1.933
C -1.229 -0.308 -1.404
H 2.572 -0.400 1.537
H 2.539 -2.023 0.808
H 1.446 1.040 0.414
H -0.753 -0.583 2.952
H 1.560 -1.692 2.225
H -1.682 -1.684 1.762
H -0.989 1.458 -0.215
H -0.499 2.107 -2.552
H 0.894 1.024 -2.577
H 0.893 2.440 -1.522
H -0.622 -0.994 -1.996
H -1.713 -0.883 -0.619
H -1.999 0.117 -2.045

Bond lengths, start to saddle to product (Å; atoms in order): C3–O4 1.40, 1.84, 3.51; C5–H13 1.09, 1.36, 3.28; C1–H13 3.10, 1.33, 1.09


C/C=C1\CCC(C)B1C → C=CCC/C(BC)=C\C

Reactant (Å):
C 1.328 -1.331 2.719
C 1.409 -0.757 1.342
C 0.376 -0.441 0.544
C -1.095 -0.629 0.868
C -1.800 -0.616 -0.500
C -0.997 0.348 -1.393
C -1.390 1.812 -1.122
B 0.489 0.158 -0.885
C 1.785 0.552 -1.664
H 0.301 -1.506 3.029
H 1.877 -2.272 2.780
H 1.791 -0.652 3.437
H 2.412 -0.576 0.966
H -1.305 -1.540 1.430
H -1.448 0.207 1.480
H -2.854 -0.341 -0.420
H -1.758 -1.620 -0.927
H -1.156 0.143 -2.453
H -0.843 2.497 -1.770
H -1.182 2.100 -0.089
H -2.457 1.961 -1.294
H 2.711 0.456 -1.097
H 1.871 -0.071 -2.560
H 1.714 1.580 -2.031

Transition state (Å), 34.0 kcal/mol above it:
C 1.053 -1.748 2.437
C 1.225 -0.762 1.311
C 0.232 -0.170 0.639
C -1.233 -0.445 0.879
C -1.832 -0.569 -0.525
C -1.139 0.454 -1.403
C -1.073 1.794 -1.033
B 0.431 0.796 -0.613
C 1.626 0.699 -1.668
H 0.371 -2.555 2.164
H 2.004 -2.201 2.709
H 0.649 -1.274 3.333
H 2.246 -0.519 1.032
H -1.425 -1.328 1.488
H -1.688 0.402 1.404
H -2.916 -0.442 -0.536
H -1.614 -1.561 -0.920
H -0.932 0.209 -2.434
H -0.805 2.546 -1.760
H 0.391 1.964 -0.173
H -1.591 2.153 -0.156
H 2.585 0.929 -1.199
H 1.707 -0.304 -2.090
H 1.509 1.398 -2.500

Product (Å), at 26.6 kcal/mol:
C 0.627 -2.438 1.287
C 1.098 -1.087 0.852
C 0.353 0.027 0.681
C -1.147 -0.002 0.886
C -1.885 -0.630 -0.299
C -1.865 0.156 -1.576
C -1.487 1.426 -1.719
B 1.081 1.354 0.366
C 2.482 1.478 -0.315
H -0.420 -2.448 1.576
H 0.762 -3.159 0.478
H 1.223 -2.797 2.128
H 2.165 -1.013 0.673
H -1.401 -0.569 1.783
H -1.514 1.012 1.051
H -2.929 -0.808 -0.025
H -1.459 -1.618 -0.496
H -2.212 -0.377 -2.454
H -1.524 1.908 -2.686
H 0.521 2.374 0.660
H -1.138 2.024 -0.888
H 3.115 2.215 0.180
H 3.038 0.550 -0.439
H 2.299 1.881 -1.317

Bond lengths, start to saddle to product (Å; atoms in order): C6–B8 1.58, 1.79, 3.73; C7–H20 1.09, 1.71, 3.25; B8–H20 2.68, 1.25, 1.20


CCC1=CC(CCO)C1 → C=C(/C=C\CCO)CC (ring opening)

Reactant (Å):
C 0.068 0.371 -1.015
C -1.166 0.324 -0.487
C -0.691 0.659 0.916
C 0.744 0.712 0.300
C -2.530 0.053 -1.011
C -3.166 -1.166 -0.345
C 1.729 -0.306 0.841
C 3.010 -0.376 0.028
O 3.721 0.855 0.013
H 0.448 0.232 -2.018
H -1.056 1.605 1.317
H -0.829 -0.124 1.663
H 1.186 1.709 0.322
H -3.160 0.928 -0.832
H -2.480 -0.089 -2.091
H -4.174 -1.338 -0.718
H -2.573 -2.060 -0.536
H -3.225 -1.030 0.735
H 1.975 -0.072 1.883
H 1.261 -1.295 0.838
H 2.777 -0.587 -1.016
H 3.650 -1.184 0.393
H 4.016 1.036 0.908

Transition state (Å), 40.5 kcal/mol above it:
C -0.073 1.007 -0.939
C -1.220 0.560 -0.327
C -1.033 0.866 1.056
C 0.928 1.074 0.079
C -2.400 -0.148 -0.922
C -2.717 -1.454 -0.194
C 1.536 -0.163 0.697
C 2.768 -0.615 -0.081
O 3.801 0.361 -0.113
H 0.046 1.361 -1.957
H -0.852 1.893 1.330
H -1.431 0.241 1.854
H 1.638 1.904 0.059
H -3.279 0.499 -0.885
H -2.198 -0.353 -1.972
H -3.556 -1.965 -0.663
H -1.858 -2.124 -0.211
H -2.979 -1.269 0.847
H 1.830 0.025 1.734
H 0.813 -0.978 0.702
H 2.501 -0.791 -1.122
H 3.141 -1.555 0.335
H 4.124 0.481 0.782

Product (Å), at -6.3 kcal/mol:
C -0.241 1.072 -0.512
C -1.230 0.169 0.102
C -1.215 -0.128 1.406
C 1.086 1.076 -0.326
C -2.273 -0.353 -0.854
C -3.337 -1.250 -0.247
C 1.880 0.136 0.528
C 3.177 -0.280 -0.151
O 4.038 0.821 -0.408
H -0.643 1.780 -1.230
H -0.478 0.306 2.066
H -1.950 -0.785 1.849
H 1.671 1.810 -0.868
H -2.746 0.510 -1.333
H -1.757 -0.882 -1.660
H -4.042 -1.570 -1.012
H -2.897 -2.142 0.196
H -3.897 -0.729 0.529
H 2.130 0.611 1.484
H 1.293 -0.752 0.768
H 2.965 -0.715 -1.126
H 3.688 -1.036 0.451
H 4.309 1.188 0.436

Changing bonds at start, saddle and product (Å; atoms numbered as listed): C3–C4 1.56, 2.20, 3.12